Calculated reactions (gas phase, electronic energies; ±3 kJ/mol)

reactant: N=C1O[CH:1]=[N+](CF)[SiH-:2]C1(F)Cl
product: N=C1O[CH2:1][N+](CF)=[Si-:2]C1(F)Cl
bonds: broken Si2–H3; formed C1–H3
barrier: 63 kJ/mol

reactant: N=C1OC=[N+:1]([CH2:2][F:3])[SiH-:4]C1(F)Cl
product: N=C(OC=[N+:1]=[CH2:2])C(F)(Cl)[SiH-:4][F:3]
bonds: broken N1–Si4, C2–F3; formed F3–Si4
barrier: 153 kJ/mol

reactant: N=C1OC=[N+](CF)[SiH-:1][C:2]1(F)[Cl:3]
product: N=C1OC=[N+](CF)[Si-:1]([Cl:3])[CH:2]1F
bonds: broken Si1–H4, C2–Cl3; formed Si1–Cl3, C2–H4
barrier: 159 kJ/mol

reactant: N=C1OC=[N+:1](CF)[SiH-:2][C:3]1(Cl)[F:4]
product: N=C1OC=[N+:1](CF)[C:3]1(Cl)[SiH-:2][F:4]
bonds: broken N1–Si2, C3–F4; formed N1–C3, Si2–F4
barrier: 169 kJ/mol